Lowest calculated barriers found (gas phase, no zero-point energy; reactants and products apart; ±0.6 kcal/mol)

Start: CSC(=O)CC=O.NO

| product | barrier (kcal/mol) | reaction energy (kcal/mol) | kind |
|---|---|---|---|
| CSC(=O)CC(O)ON | 33 | -17 | addition |
| CS.O=CCC(=O)NO | 34 | -5 |  |
| CS.NOC(=O)CC=O | 37 | -3 |  |


Start: CSC(=O)CC=O.NN

| product | barrier (kcal/mol) | reaction energy (kcal/mol) | kind |
|---|---|---|---|
| CSC(O)(CC=O)NN | 34 | -6 | addition |


Start: C1=CCC=C1.CSC(=O)CS

| product | barrier (kcal/mol) | reaction energy (kcal/mol) | kind |
|---|---|---|---|
| CS[C@]1(CS)O[C@H]2C=C[C@@H]1C2 | 29 | -1 | [4+2] cycloaddition |
| CSC(=O)CSC1C=CCC1 | 29 | -20 | addition |
| CS[C@H]1C=C[C@@H](C(=O)CS)C1 | 35 | -13 |  |
| CS/C([O-])=C\[SH+]C1C=CCC1 | 38 | 20 | addition |
| CSC(=O)CSC1CC=CC1 | 45 | -20 | addition |
| O=C(CS)SCC1C=CCC1 | 49 | -20 | addition |


Start: N[C@H]1C[C@]2(O)CN12

| product | barrier (kcal/mol) | reaction energy (kcal/mol) | kind |
|---|---|---|---|
| C=C(O)C/N=C/N | 36 | -27 |  |
| NC1CC(=O)CN1 | 45 | -38 |  |
| N=CCC1(O)CN1 | 51 | -11 |  |
| CN1C(=O)CC1N | 57 | -37 |  |